Calculated reactions, lowest barriers found (gas phase, electronic energies; products apart; closed-shell steps only)

Reactions of C=C(C)C(CCCC)C(C)=S
1. C=C1SC(C)(C)C1CCCC; Ea = 240 ± 9 kJ/mol   ΔE -8 ± 3 kJ/mol
2. CCCCC1=C(C)SCC1C; Ea = 274 ± 3 kJ/mol   ΔE -75 ± 3 kJ/mol
3. C=C1SC[C@H](C)[C@H]1CCCC; Ea = 281 ± 3 kJ/mol   ΔE -64 ± 3 kJ/mol
4. CC[C@H]1C[C@@H](C)[C@@H](C(C)=S)C1; Ea = 442 ± 4 kJ/mol   ΔE -61 ± 3 kJ/mol

* * *

Reactions of N#COC(C#N)(CO)OCS
1. N#C/C(=C\O)OCS.N=C=O; Ea = 132 ± 3 kJ/mol   ΔE -53 ± 3 kJ/mol
2. N#CC(=O)CO.O=C=NCS; Ea = 146 ± 3 kJ/mol   ΔE -83 ± 3 kJ/mol
3. N#CC1(OCS)COC(=N)O1; Ea = 232 ± 3 kJ/mol   ΔE -99 ± 3 kJ/mol
4. C=O.N#COC(=C=N)OCS; Ea = 253 ± 3 kJ/mol   ΔE +234 ± 3 kJ/mol

* * *

Reactions of CC#CC(C)(OC)C(=N)OC
1. C=O.CC=C=C(C)C(=N)OC; Ea = 205 ± 3 kJ/mol   ΔE +37 ± 3 kJ/mol
2. CC=C=C(C)OC.COC#N; Ea = 258 ± 3 kJ/mol   ΔE +108 ± 3 kJ/mol
3. C=C=C=C(C)C(=N)OC.CO; Ea = 314 ± 3 kJ/mol   ΔE +97 ± 3 kJ/mol
4. C#CC.C=C(OC)C(=N)OC; Ea = 386 ± 3 kJ/mol   ΔE +112 ± 3 kJ/mol